Isomers by computed energy, kJ/mol (gas phase, electronic energies; best shapes found; ±3 kJ/mol)

| isomer | energy |
|---|---|
| [C-]#[N+]C(=C)C(CC)CC | 0 |
| C=C=NC=C(CC)CC | 22 |
| C=C1N=CC1(CC)CC | 29 |
| CC[C@@]12C=N[C@]1(C)CC2 | 32 |